Computed activation energies (gas phase, electronic energies; closed-shell steps only; from a machine-learned potential)

product, barrier (kcal/mol)

Reactions of C=C[C@@H](N)O[C@H](F)ON
C/C=C/N.NOC(=O)F	37.7 ± 0.7
C=CC=N.NOC(O)F	41.1 ± 0.7

Reactions of CC#CC(=O)C(C)OC
C=C=C=C(O)C(C)OC	63.6 ± 0.4
C/C=C1/COC(C)C1=O	65.0 ± 2.0
CC#CC.CC=O.[C-]#[O+]	84.5 ± 0.4
COC1CC(C)=CC1=O	85.1 ± 0.4